Calculated start, saddle point and product (electronic energies, gas phase; ±0.6 kcal/mol)

C=C1NC[C@H](C)[C@@H]1F → CC1=NC[C@H](C)[C@@H]1F ([1,3] hydrogen shift)

Reactant (Å):
C -1.134 -2.074 1.439
C -0.528 -1.250 0.576
N -0.511 -1.309 -0.807
C -0.036 -0.068 -1.406
C 0.062 0.900 -0.218
C 1.103 1.991 -0.372
C 0.283 -0.046 0.956
F 1.634 -0.395 1.020
H -1.035 -1.902 2.499
H -1.706 -2.930 1.110
H -1.209 -1.852 -1.281
H 0.946 -0.206 -1.866
H -0.722 0.297 -2.170
H -0.926 1.341 -0.062
H 1.114 2.648 0.497
H 2.095 1.558 -0.484
H 0.892 2.599 -1.251
H 0.014 0.369 1.924

Transition state (Å), 65.7 kcal/mol above it:
C -1.184 -2.245 1.147
C -0.390 -1.188 0.602
N -0.328 -1.348 -0.699
C -0.013 -0.083 -1.388
C 0.075 0.942 -0.238
C 1.100 2.041 -0.445
C 0.314 0.079 1.006
F 1.674 -0.184 1.160
H -0.973 -2.656 2.126
H -2.242 -2.103 0.948
H -0.971 -2.434 -0.415
H 0.933 -0.194 -1.919
H -0.787 0.167 -2.110
H -0.916 1.382 -0.106
H 1.106 2.736 0.394
H 2.098 1.621 -0.545
H 0.872 2.606 -1.348
H -0.033 0.527 1.933

Product (Å), at -8.0 kcal/mol:
C -0.935 -2.333 1.121
C -0.535 -1.186 0.260
N -0.521 -1.233 -1.015
C -0.011 0.038 -1.538
C -0.004 1.034 -0.369
C 1.131 2.041 -0.393
C -0.022 0.113 0.844
F 1.266 -0.122 1.339
H -0.127 -2.577 1.811
H -1.807 -2.073 1.722
H -1.164 -3.199 0.509
H 0.996 -0.140 -1.925
H -0.628 0.367 -2.372
H -0.963 1.559 -0.368
H 1.090 2.713 0.464
H 2.092 1.530 -0.373
H 1.082 2.644 -1.298
H -0.604 0.492 1.684

Changing bonds at start, saddle and product (Å; atoms numbered as listed): N3-H11 1.00, 1.29, 2.57; C1-H11 2.73, 1.59, 1.09